Calculated reaction energies (gas phase, electronic energies; products apart; ±0.03 eV)

reactant: CC[CH:4](C)[O:3][N:2](C)C(F)=[CH2:1]
product: C/[N:2]=C(/F)[CH3:1].CC[C:4](C)=[O:3]
bonds: broken N2–O3, C4–H5; formed C1–H5
reaction energy: -1.73 eV

reactant: C=C(F)[N:1]([CH3:2])[O:3]C(C)CC
product: C=C(F)[N:1]=[CH2:2].CCC(C)[OH:3]
bonds: broken N1–O3, C2–H4; formed O3–H4
reaction energy: -0.78 eV